[1,3] hydrogen shift: 15 computed examples (electronic energies, gas phase; closed-shell steps only)

reaction energy, barrier in kcal/mol
C=CC(OC(C)=O)OC(=O)CC#CC | C=CC(OC(C)=O)O/C(O)=C\C#CC | +19.1 ± 0.6 | 70.1 ± 0.6
C=C(C=O)/C=C/[Si](C)(C)C | CC(=C=O)/C=C/[Si](C)(C)C | -1.1 ± 0.7 | 71.9 ± 0.7
C=CC=C | C=C=CC | +12.8 ± 0.2 | 85.3 ± 0.2
C=C[C@H](CC(C)=O)OC(=O)C[C@H]1CO1 | C=C[C@H](CC(=C)O)OC(=O)C[C@H]1CO1 | +11.4 ± 0.6 | 70.0 ± 0.6
C=CC(CCl)OC(=O)C[SiH3] | C=CC(CCl)O/C(O)=C/[SiH3] | +24.0 ± 0.7 | 67.7 ± 0.7
C=C(/C=C/C1CO1)S(C)(=O)=O | C=C(/C=C/C1CO1)S(=C)(=O)O | +47.6 ± 0.8 | 64.6 ± 0.8
C=C(N)/C=C/C(F)(F)F | CC(=N)/C=C/C(F)(F)F | -2.1 ± 0.6 | 65.9 ± 0.6
CC/C(N)=N/C=C/N | CC/C(N)=N/[C-]=C/[NH3+] | +61.5 ± 0.6 | 67.0 ± 0.6
C=CC(C=O)OC(=O)CCCO | C=CC(C=O)O/C(O)=C\CCO | +27.0 ± 0.5 | 76.5 ± 0.5
C=CC(OC(=O)CCCl)S(C)(=O)=O | C/C=C(/OC(=O)CCCl)S(C)(=O)=O | +1.1 ± 0.9 | 80.9 ± 0.9
C=C(/C=C/CF)CF | CC(=C/F)/C=C/CF | -3.1 ± 0.6 | 75.2 ± 0.6
C=CCOC(=O)CCC | C=CCO/C(O)=C/CC | +28.5 ± 0.4 | 78.3 ± 0.4
C=C(/C=C/OC(C)=O)CCl | C=C(/C=C/OC(=C)O)CCl | +25.1 ± 0.7 | 77.3 ± 0.7
C=CCCC(=O)OCC=C | C=CC/C=C(/O)OCC=C | +27.9 ± 0.4 | 75.0 ± 0.4
C=CCOC(=O)CC=O | C=CCOC(=O)/C=C/O | +2.6 ± 0.4 | 62.3 ± 0.4